Computed reactions and their energies (gas phase, no zero-point energy; relative to separate molecules; ±3 kJ/mol)

{
 "reactant": "C=CO.CC#Cc1ccc[nH]1",
 "reactions_kj_mol": [
  {
   "product": "C/C(=C\\c1ccc[nH]1)CC=O",
   "reaction_energy": -176,
   "type": "addition"
  },
  {
   "product": "C/C=C(/CC=O)c1ccc[nH]1",
   "reaction_energy": -184,
   "type": "addition"
  },
  {
   "product": "CC1=C=C2NC=C[C@@H]2[C@H](O)C1",
   "reaction_energy": 17,
   "type": "[4+2] cycloaddition"
  },
  {
   "product": "CC#CC1=CC(CC=O)CN1",
   "reaction_energy": -28,
   "type": "addition"
  },
  {
   "product": "C=CO/C(C)=C/c1ccc[nH]1",
   "reaction_energy": -108,
   "type": "addition"
  }
 ]
}

* * *

{
 "reactant": "C=CO.COC(=O)c1ccc[nH]1",
 "reactions_kj_mol": [
  {
   "product": "COC(=O)C1=CCC(CC=O)N1",
   "reaction_energy": -14,
   "type": "addition"
  }
 ]
}

* * *

{
 "reactant": "C=CO.c1c[nH]c(C2CO2)c1",
 "reactions_kj_mol": [
  {
   "product": "O[C@@H]1C[C@H]2C=C[C@]1([C@@H]1CO1)N2",
   "reaction_energy": -9,
   "type": "[4+2] cycloaddition"
  },
  {
   "product": "O=CC[C@@]1([C@H]2CO2)CC=CN1",
   "reaction_energy": -35,
   "type": "addition"
  },
  {
   "product": "O=CC[C@@H]1C=C([C@H]2CO2)NC1",
   "reaction_energy": -35,
   "type": "addition"
  },
  {
   "product": "O=CC[C@@H]1C=C([C@@H]2CO2)NC1",
   "reaction_energy": -36,
   "type": "addition"
  },
  {
   "product": "O=CC[C@@H]1C=CN[C@H]1[C@@H]1CO1",
   "reaction_energy": -33,
   "type": "addition"
  }
 ]
}